Isomers by computed energy, kcal/mol (gas phase, electronic energies; best shapes found; machine-learned potential, ±0.6 kcal/mol)

| isomer | energy |
|---|---|
| CN/C(C=S)=C(\C)CF | 0.0 |
| CN/C(C=S)=C(/C)CF | 0.3 |
| CNC1(/C(C)=C/F)CS1 | 0.7 |
| C/N=C(CS)\C(C)=C\F | 0.9 |
| CNC1=C(C)[C@H](F)[C@@H]1S | 1.5 |
| CNC(=C/S)/C(C)=C/F | 2.2 |